Isomers by computed energy, eV (electronic energies, gas phase; best shapes found; machine-learned potential)

CCC#CC(=S)/C=C\S  0.00
CCC#C/C(S)=C/C=S  0.01 ± 0.03
C=CSC(=C=C=S)CC  0.07 ± 0.03
C=C(S)C(=S)C#CCC  0.07 ± 0.03
CCC#CC(=S)C1CS1  0.08 ± 0.03
CCC#CC(=S)CC=S  0.27 ± 0.03
CC=C=C=C(S)C1CS1  0.55 ± 0.03
SC(=C=C1CC1)C1CS1  1.05 ± 0.03

NCCCc1ccccn1  0.00
N/C=C/CC1=CCC=CN1  1.13 ± 0.03
NCCCC1=CCC=C=N1  3.09 ± 0.03
NCCCC1=N[C]CC=C1  3.62 ± 0.09
C1=C2CCC[NH2+]C(=CC1)[N-]2  3.64 ± 0.03
NCCCC1=NC#CCC1  4.08 ± 0.03